Substituent effects on [R]C1C2C=CC12, calculated (gas phase, electronic energies; closed-shell steps only; lowest routes found; from a machine-learned potential)

R = 4-fluorophenyl: Fc1ccc([C@H]2[C@@H]3C=C[C@@H]32)cc1 → Fc1ccc(CC2=CC=C2)cc1

| R | barrier (eV) | reaction energy (eV) |
|---|---|---|
| cyclobutyl | 3.24 ± 0.09 | 0.71 ± 0.02 |
| 4-fluorophenyl | 3.08 ± 0.09 | 0.73 ± 0.04 |
| isopropenyl | 3.07 ± 0.09 | 0.69 ± 0.01 |
| allyl | 3.29 ± 0.09 | 0.72 ± 0.01 |
| 4-methylphenyl | 3.07 ± 0.09 | 0.72 ± 0.02 |
| cyanomethyl | 3.37 ± 0.09 | 0.70 ± 0.02 |